Lowest calculated barriers found (gas phase, electronic energies; reactants and products apart; machine-learned potential, ±0.6 kcal/mol)

Reactions of C=CO.CN(C)/C=C/F

| product | barrier (kcal/mol) | reaction energy (kcal/mol) | kind |
|---|---|---|---|
| CN(C)C(CF)CC=O | 21.3 | -29.0 | addition |
| C=COC(F)CN(C)C | 55.7 | -21.2 | addition |
| CN(C)C(O)C/C=C/F | 59.6 | -25.0 |  |

* * *

Reactions of C=CO.CN(C)/C=C/C(F)(F)F

| product | barrier (kcal/mol) | reaction energy (kcal/mol) | kind |
|---|---|---|---|
| CN(C)C(CC=O)CC(F)(F)F | 20.4 | -25.4 | addition |
| CN(C)[C@H]1[C@@H](O)C[C@@H]1C(F)(F)F | 66.9 | -18.4 | [2+2] cycloaddition |

* * *

Reactions of C=CO.CN(C)/C=C/S(C)=O

| product | barrier (kcal/mol) | reaction energy (kcal/mol) | kind |
|---|---|---|---|
| CN(C)C1[CH-][S+](C)OC(O)C1 | 43.6 | 5.2 | [4+2] cycloaddition |
| C=C(O)C([CH-][S+](C)O)N(C)C | 57.2 | 7.8 | addition |
| CN(C)C(/C=C/O)[CH-][S+](C)O | 57.3 | 12.0 | addition |

* * *

Reactions of C=CO.CN(C)/C=C/c1cccs1

| product | barrier (kcal/mol) | reaction energy (kcal/mol) | kind |
|---|---|---|---|
| CN(C)/C=C/C1=CC(CC=O)CS1 | 33.1 | -14.8 | addition |

* * *

Reactions of C=CN(C)C.C=CO

| product | barrier (kcal/mol) | reaction energy (kcal/mol) | kind |
|---|---|---|---|
| CC(CC=O)N(C)C | 17.9 | -26.9 | addition |
| C=COC(C)N(C)C | 24.2 | -15.7 | addition |
| CN(C)CCCC=O | 35.1 | -27.9 | addition |
| C=COCCN(C)C | 63.8 | -9.8 | addition |

* * *

Reactions of C=CO.CN(C)/C=C\CC(=O)O

| product | barrier (kcal/mol) | reaction energy (kcal/mol) | kind |
|---|---|---|---|
| CN(C)C(CC=O)CCC(=O)O | 20.1 | -31.5 | addition |
| CN(C)C(/C=C\C(=O)O)CCO | 47.6 | -18.8 | addition |

* * *

Reactions of C=CO.CC(C)/C=C/N(C)C

| product | barrier (kcal/mol) | reaction energy (kcal/mol) | kind |
|---|---|---|---|
| C=C[C@H](C(C)C)[C@H](O)N(C)C | 50.0 | -21.0 |  |
| C=C(O)C(CC(C)C)N(C)C | 66.5 | -22.8 | addition |

* * *

Reactions of CN(C)/C=C/CCl.O

| product | barrier (kcal/mol) | reaction energy (kcal/mol) | kind |
|---|---|---|---|
| CN(C)C(O)CCCl | 37.9 | -12.5 | addition |
| CN(C)CC(O)CCl | 67.9 | -10.4 | addition |

* * *

Reactions of CN(C)/C=C/c1cccs1.O

| product | barrier (kcal/mol) | reaction energy (kcal/mol) | kind |
|---|---|---|---|
| CN(C)C(O)Cc1cccs1 | 41.6 | -8.7 | addition |
| CN(C)/C=C/C1=CCC(O)S1 | 66.7 | 3.3 | addition |
| CN(C)CC(O)c1cccs1 | 67.5 | -3.1 | addition |
| CN(C)C/C=C1/SC=CC1O | 70.8 | 10.9 | addition |
| CN(C)/C=C/[C@H]1C=C[C@H](O)S1 | 73.3 | 10.4 | addition |

* * *

Reactions of CN(C)/C=C\Br.O

| product | barrier (kcal/mol) | reaction energy (kcal/mol) | kind |
|---|---|---|---|
| CN(C)C(O)CBr | 39.0 | -17.9 | addition |
| CNC.O/C=C\Br | 50.2 | 4.6 |  |

* * *

Reactions of CN(C)/C=C\C1CO1.O

| product | barrier (kcal/mol) | reaction energy (kcal/mol) | kind |
|---|---|---|---|
| CN(C)[C@H](O)C[C@H]1CO1 | 38.0 | -17.6 | addition |
| CN(C)/C=C\C(O)CO | 52.5 | -24.2 |  |
| CN(C)C[C@H](O)[C@H]1CO1 | 65.7 | -14.4 | addition |

* * *

Reactions of CN(C)/C=C/B(O)O.O

| product | barrier (kcal/mol) | reaction energy (kcal/mol) | kind |
|---|---|---|---|
| CN(C)C(O)CB(O)O | 40.2 | -7.4 | addition |
| CNC.O/C=C/B(O)O | 49.0 | 11.4 |  |
| CN(C)/C=C(\O)B(O)O.[H][H] | 112.1 | 25.9 |  |